Isomers, calculated energies in kJ/mol (gas phase, no zero-point energy; best shapes found; machine-learned potential)

C1NN[C@@H]2CSC[C@H]12 < CSCC1C=NNC1 < C=NNC1CCSC1 < C1=N\NCCCSC/1 < C=C1NNCC1CS < C1=N/NCCCSC/1 < C1SCC2C[NH2+]N[C-]12
0, 15 ± 2, 27 ± 2, 50 ± 2, 52 ± 2, 68 ± 2, 279 ± 2

C=C1O[C@H](C)O[C@@H]1OC=O < C#C[C@@H](OC=O)O[C@@H](C)O < CC(O)OC=C=COC=O
0, 116 ± 2, 119 ± 2

C=CC(N/C=C/c1ccc(C(F)(F)F)cc1)[N+](=O)[O-] < C=CC(N/C=C/c1ccc(C(F)(F)F)cc1)ON=O < C=C[C@@H]1N[C@@H]2ON1O[C@H]2c1ccc(C(F)(F)F)cc1
0, 6 ± 6, 12 ± 6

COC1(C(=O)F)CCNC1 < C=NCC/C(OC)=C(\O)F < COC1(C(=O)F)[CH-]C[NH2+]C1
0, 141 ± 3, 255 ± 3

Cc1ccc([C@@H]2N=CC[C@@H]2C)cc1 < Cc1ccc(/C=C\CCC=N)cc1 < C=CNC(C=C)c1ccc(C)cc1
0, 65 ± 4, 105 ± 4

C=C[C@@H]1C=N[C@H](COC)[C@@H]1C < C=C[C@@H]1C=N[C@H](COC)CC1 < C=C/C=C/NC(C=C)COC
0, 1 ± 3, 74 ± 3

O/N=C1/CCC=CNN1 < O=NC1=NNCCCC1 < O=N[C@@]12CC[C@@H]1CNN2 < [O-]N[C@@]12CC[C@@H]1C[NH+]=N2 < O[N-][C@@]12CC[C@@H]1CN=[NH+]2 < O=N[C@@]12CC[C@@H]1[CH-]N[NH2+]2
0, 41 ± 3, 103 ± 3, 160 ± 9, 192 ± 3, 403 ± 3

N=CC(CCl)C/C=C/c1ccc(C(F)(F)F)cc1 < C=CC(N/C=C/CCl)c1ccc(C(F)(F)F)cc1 < C=C[C@@H]1N=C[C@@H](CCl)[C@]12C=CC(C(F)(F)F)=CC2
0, 38 ± 5, 96 ± 5

O=C1OCN=C1F < O=C=C(F)NC=O < [O-]c1oc[nH+]c1F < N=CC1(F)OC1=O < O=C1O[C@@H]2N[C@]12F < O=C([O-])C1(F)C=[NH+]1
0, 122 ± 2, 131 ± 2, 157 ± 2, 194 ± 2, 340 ± 2

C#[N+][CH-]C#N < C1=NC2N=C12 < c1[nH]c[c-][n+]#1 < C#[N+][C-]1C=N1
0, 149 ± 2, 206 ± 9, 259 ± 2